Computed reactions, easiest found (gas phase, no zero-point energy; products apart; from a machine-learned potential, ±0.5 kcal/mol)

Reactions of C=C(C)CNCO
- C=C(C)CN.C=O: Ea = 40.6 kcal/mol; energy change 17.3 kcal/mol  (loss of formaldehyde)
- C=NCC(=C)C.O: Ea = 55.0 kcal/mol; energy change 11.5 kcal/mol  (loss of water)
- CC1=CCNC1.O: Ea = 72.2 kcal/mol; energy change -1.6 kcal/mol  (loss of water)
- CC1(C)CNC1O: Ea = 93.0 kcal/mol; energy change -4.0 kcal/mol